Computed reactions and barriers (electronic energies, gas phase; reactants and products apart; closed-shell steps only; machine-learned potential)

reactant: C[C@:1]1([OH:2])[C@@H]2SCC[P:3]21
product: C[C:1](C1SCC[PH:3]1)=[O:2]
bonds: broken C1–P3, O2–H4; formed P3–H4
barrier: 38.0 ± 2.1 kcal/mol
reaction energy: -15.4 ± 0.6 kcal/mol

reactant: C[C@@:1]1([OH:2])P2CCS[C@H:3]21
product: C[C:1](P1CCS[CH2:3]1)=[O:2]
bonds: broken C1–C3, O2–H4; formed C3–H4
barrier: 50.2 ± 2.1 kcal/mol
reaction energy: -15.9 ± 0.6 kcal/mol

reactant: CCC[C:3](C)([CH:2]=C=[CH2:1])[NH2:4]
product: C([CH3:1])#[CH:2].CCC[C:3](C)=[NH:4]
bonds: broken C2–C3, N4–H5; formed C1–H5
barrier: 50.9 ± 0.6 kcal/mol
reaction energy: 15.2 ± 0.6 kcal/mol

reactant: CC[CH2:4][C:3](C)(N)[CH:2]=C=[CH2:1]
product: C([CH3:1])#[CH:2].CC/[CH:4]=[C:3](\C)N
bonds: broken C2–C3, C4–H5; formed C1–H5
barrier: 58.3 ± 0.6 kcal/mol
reaction energy: 19.5 ± 0.6 kcal/mol

reactant: C=[C:1]=[CH:2]C(C)(CCC)[NH2:3]
product: C=[CH:1][C@@H:2]1[C@@](C)(CCC)[NH:3]1
bonds: broken N3–H4; formed C1–H4, C2–N3
barrier: 60.2 ± 2.1 kcal/mol
reaction energy: -2.6 ± 0.6 kcal/mol

reactant: C=C=C[C:1](C)([NH2:2])[CH2:3]CC
product: C=C=C[C:1](C)=[NH:2].CC[CH3:3]
bonds: broken C1–C3, N2–H4; formed C3–H4
barrier: 101.5 ± 0.6 kcal/mol
reaction energy: 12.7 ± 0.6 kcal/mol

reactant: N#CN1C[S:1][CH2:2]1
product: N#C[N+](C[S-:1])=[CH2:2]
bonds: broken S1–C2
barrier: 40.5 ± 0.4 kcal/mol
reaction energy: 31.7 ± 0.4 kcal/mol

reactant: N#C[N:1]1[CH2:2][S:3][CH2:4]1
product: N#C[N:1]=[CH2:4].[CH2:2]=[S:3]
bonds: broken N1–C2, S3–C4
barrier: 50.5 ± 2.0 kcal/mol
reaction energy: 19.4 ± 0.4 kcal/mol

reactant: N#[C:1][N:2]1C[S:4][CH2:3]1
product: N#[C:1][CH2:3][N:2]1C[S:4]1
bonds: broken C1–N2, C3–S4; formed C1–C3, N2–S4
barrier: 88.1 ± 0.6 kcal/mol
reaction energy: 4.2 ± 0.4 kcal/mol

reactant: C[C:2](=O)[C:3]1(F)SS1=O.OCOC(S)[CH3:1]
product: C[C:2](=O)[CH2:1]C(S)OCO.O=S1S[CH:3]1F
bonds: broken C1–H4, C2–C3; formed C1–C2, H4–C3
barrier: 90.0 ± 1.0 kcal/mol
reaction energy: 0.7 ± 1.0 kcal/mol

reactant: BrC1CCS[NH:3]1.C(C1=[CH:2]CC1)=[O:1]
product: Br[C@@H]1CCS[N:3]1[C@@H:2]1CC/C1=C/[OH:1]
bonds: broken N3–H4; formed O1–H4, C2–N3
barrier: 22.8 ± 0.8 kcal/mol
reaction energy: -15.3 ± 0.8 kcal/mol

reactant: C1C[CH:2]([Br:1])[NH:3]S1.O=CC1=CCC1
product: C1C[CH:2]=[N:3]S1.O=CC1=CCC1.[BrH:1]
bonds: broken Br1–C2, N3–H4; formed Br1–H4
barrier: 40.4 ± 1.0 kcal/mol
reaction energy: 9.7 ± 0.9 kcal/mol

reactant: Br[CH:3]1CCSN1.C(C1=[CH:2]CC1)=[O:1]
product: Br[C@:3]1([C@H:2]2CC/C2=C/[OH:1])CCSN1
bonds: broken C3–H4; formed O1–H4, C2–C3
barrier: 49.8 ± 0.8 kcal/mol
reaction energy: -19.9 ± 0.8 kcal/mol

reactant: CC(C1=NON1Cl)[SH:2].NCOC#[CH:1]
product: CC(C1=NON1Cl)[S:2][CH2:1][C]OCN
bonds: broken S2–H3; formed C1–S2, C1–H3
barrier: 37.7 ± 1.0 kcal/mol
reaction energy: -2.3 ± 0.9 kcal/mol

reactant: C/[CH:1]=C/[C:2](C)(C)[N:3]1C[CH2:4]1
product: C1[N:3]=[CH:4]1.C[CH2:1]C=[C:2](C)C
bonds: broken C2–N3, C4–H5; formed C1–H5
barrier: 52.7 ± 0.6 kcal/mol
reaction energy: 27.2 ± 0.6 kcal/mol

reactant: C/C=C/C(C)(C)[N:1]1[CH2:2][CH2:3]1
product: C/C=C/C(C)(C)/[N:1]=[CH:3]/[CH3:2]
bonds: broken N1–C2, C3–H4; formed C2–H4
barrier: 61.4 ± 2.1 kcal/mol
reaction energy: -20.2 ± 0.6 kcal/mol

reactant: C/C=[CH:1]/C(C)(C)[N:2]1CC1
product: C/C=[C-:1]/C(C)(C)[NH+:2]1CC1
bonds: broken C1–H3; formed N2–H3
barrier: 70.4 ± 0.6 kcal/mol
reaction energy: 64.9 ± 0.6 kcal/mol

reactant: CC(C)(N1C[CH2:3]1)/[CH:2]=[CH:1]/C
product: CC1(C)N2C[C@@H:3]2[C@H:1](C)[CH2:2]1
bonds: broken C3–H4; formed C1–C3, C2–H4
barrier: 96.9 ± 0.6 kcal/mol
reaction energy: -22.6 ± 0.6 kcal/mol

reactant: CN/C(N(CO)C[SH:2])=[CH:1]/N
product: CN/C(=[N+](\CO)C[S-:2])[CH2:1]N
bonds: broken S2–H3; formed C1–H3
barrier: 24.7 ± 0.7 kcal/mol
reaction energy: 3.0 ± 0.7 kcal/mol

reactant: CN/C(=[CH:1]/N)[N:2](CS)[CH2:3][OH:4]
product: CN/C([CH2:1]N)=[N:2]/CS.[CH2:3]=[O:4]
bonds: broken N2–C3, O4–H5; formed C1–H5
barrier: 46.8 ± 0.7 kcal/mol
reaction energy: 10.8 ± 0.7 kcal/mol